Lowest calculated barriers found (gas phase, no zero-point energy; reactants and products apart; closed-shell steps only)

reaction, barrier, reaction energy (kcal/mol)
C=NC=C=NC.NC1NN1>>C/N=C\C=N/CC1(N)NN1,53.1 ± 0.8,-31.2 ± 0.7
C=CC=C.FC(F)CCl>>C/C=C\CC(Cl)C(F)F,51.2 ± 2.1,-23.9 ± 0.6
C=CC=C.FC(F)CCl>>C/C=C\CC(F)(F)CCl,56.3 ± 2.1,-27.3 ± 0.6
C=CC=C.FC(F)CCl>>C=CC(Cl)CCC(F)F,70.8 ± 0.6,-25.0 ± 0.6
C=P(C)(C)C.CC#CCCl>>CC1=C(CCl)CP1(C)(C)C,22.4 ± 0.7,-26.9 ± 0.7
C=C/C=C/OC.OB(O)CCl>>C=CC(COC)OB(O)CCl,62.4 ± 0.8,-3.9 ± 0.8
CC(C)(O)C(=CN)C(C)(C)O>>CC(C)=C(C=N)C(C)(C)O.O,39.2 ± 0.8,+11.2 ± 0.8
CC(C)(O)C(=CN)C(C)(C)O>>CC(C)(O)C(C=N)C(C)(C)O,54.0 ± 0.8,-2.1 ± 0.8
CC(C)(O)C(=CN)C(C)(C)O>>C.C/C(O)=C(/C=N)C(C)(C)O,66.1 ± 0.8,+5.3 ± 0.8
CC(C)(O)C(=CN)C(C)(C)O>>CC(C)(O)/C=C\N.CC(C)=O,72.4 ± 0.8,+5.0 ± 0.8
CC(C)(O)C(=CN)C(C)(C)O>>CC(=O)C/C(=C\N)C(C)(C)O.[H][H],102.1 ± 0.8,+16.0 ± 0.8
CC(=O)CCCl.Cl>>CC(O)(Cl)CCCl,25.1 ± 0.5,-9.1 ± 0.5
CC(=O)CCCl.Cl>>C.O=C(Cl)CCCl,57.3 ± 0.5,-1.3 ± 0.5